Loss of carbon dioxide: 5 computed examples (gas phase, no zero-point energy; products apart; closed-shell steps only; ±1.5 kJ/mol)

barrier, reaction energy in kJ/mol
O=CCC(O)CC(=O)O | CC(O)CC=O.O=C=O | 332 | -20
CCC(=O)OCOC | CCCOC.O=C=O | 341 | -43
O=C(O)CC1=C[C@@H]2CC[C@H]1C2 | CC1=C[C@@H]2CC[C@H]1C2.O=C=O | 315 | -23
O=C(O)CC1=C[C@@H]2CC[C@H]1C2 | C=C1C[C@@H]2CC[C@H]1C2.O=C=O | 165 | -31
O=CCC(O)C(=O)O | O=C=O.O=CCCO | 339 | -27